Calculated reactions, lowest barriers found (gas phase, electronic energies; machine-learned potential, ±0.4 kcal/mol)

reaction, barrier, reaction energy (kcal/mol)
N[C@]12C[C@@H]1S2>>C=C(N)C=S  18.9  -31.5
N[C@]12C[C@@H]1S2>>C=CC(N)=S  31.1  -40.2
N[C@]12C[C@@H]1S2>>NC1=CC1S  49.1  5.5